Partners for CC(=O)NCN: lowest calculated barriers found (gas phase, no zero-point energy; reactants and products apart; closed-shell steps only; ±0.7 kcal/mol)

| partner | products | barrier (kcal/mol) | reaction energy (kcal/mol) |
|---|---|---|---|
| formonitrile oxide | CC(=O)NCN/C=N\O | 10.5 | -36.2 |
| acetic acid | CC(=O)OC(C)(O)NCN | 13.5 | 6.9 |
| hydrogen fluoride | CC(O)(F)NCN | 26.0 | 5.4 |
| methanethiol | CSC(C)(O)NCN | 32.3 | 6.9 |
| cyclopentadiene | C[C@@]1(NCN)O[C@@H]2C=C[C@H]1C2 | 42.3 | 13.3 |
| ammonia | CC(N)(O)NCN | 44.9 | 7.6 |
| isoprene | CC1=CCC(C)(NCN)OC1 | 47.9 | -5.0 |
| nitrone | C=NC.CC(=O)[NH+]([O-])CN | 58.4 | 32.2 |
| trimethylphosphine | CP(C)OC(C)(C)NCN | 77.0 | -1.1 |